Loss of fluoromethane: 6 computed examples (electronic energies, gas phase; products apart; closed-shell steps only)

(barrier, reaction energy; eV)
C=C1COC1(F)OC → C=C1COC1=O.CF: 3.21 ± 0.02, -0.04 ± 0.02
CCCCC(F)(Br)OC → CCCCC(=O)Br.CF: 3.29 ± 0.03, +0.25 ± 0.03
CC(C)(CF)C(N)(S)CF → CC(C)(CF)C(N)=S.CF: 3.32 ± 0.03, +0.09 ± 0.03
CCN(NS)C(F)SC → CCN(C=S)NS.CF: 3.32 ± 0.03, +0.40 ± 0.03
COC(F)(CC=O)C(C)=O → CC(=O)C(=O)CC=O.CF: 3.37 ± 0.03, +0.46 ± 0.03
CCCC(C)(F)CF → C=C(F)CCC.CF: 4.13 ± 0.09, +1.20 ± 0.02